Calculated reactions, lowest barriers found (electronic energies, gas phase; reactants and products apart; closed-shell steps only)

# C#CC(=C)C(C)SC

| product | barrier (kcal/mol) | reaction energy (kcal/mol) |
|---|---|---|
| C#C/C(C)=C/C.C=S | 41.9 ± 0.6 | 25.7 ± 0.6 |
| C=C=C1CCSC1C | 62.1 ± 2.1 | -17.8 ± 0.6 |
| C=C=C=C.C=CSC | 67.2 ± 0.6 | 34.3 ± 0.6 |
| C#C[C@@]1(C)C[C@@H]1SC | 77.5 ± 2.1 | 7.4 ± 0.6 |
| C#C[C@@]1(C)C[C@H]1SC | 79.2 ± 2.1 | 8.8 ± 0.6 |
| C=C1CSC(C)C1=C | 81.1 ± 2.1 | -30.5 ± 0.6 |

# CN(CF)CCCO

| product | barrier (kcal/mol) | reaction energy (kcal/mol) |
|---|---|---|
| C=CCN(C)CF.O | 76.4 ± 0.6 | 11.3 ± 0.6 |
| C=O.CCN(C)CF | 97.6 ± 0.6 | 18.0 ± 0.6 |
| CC(O)CN(C)CF | 105.0 ± 0.6 | -5.4 ± 0.6 |

# BC(=C=O)CC.SSCCl

| product | barrier (kcal/mol) | reaction energy (kcal/mol) |
|---|---|---|
| CCC([BH2-]SSCCl)C#[O+] | 18.4 ± 0.7 | -13.9 ± 0.7 |
| CCC(BSSCCl)=C=O.[H][H] | 20.9 ± 0.7 | -12.5 ± 0.7 |
| CCC([BH2-]S)(C#[O+])SCCl | 34.9 ± 0.7 | -5.8 ± 0.7 |
| CCC([BH2-]Cl)(C#[O+])CSS | 38.0 ± 0.7 | -25.3 ± 0.7 |
| BC(CC)C(=O)SSCCl | 41.6 ± 0.7 | -13.8 ± 0.7 |
| B/C(CC)=C(\O)SSCCl | 44.7 ± 0.7 | -7.7 ± 0.7 |

# CCCC1=CC1(C)C

| product | barrier (kcal/mol) | reaction energy (kcal/mol) |
|---|---|---|
| C=C.C=C1CC1(C)C | 55.8 ± 0.4 | 13.9 ± 0.3 |
| CCC=C=CC(C)C | 61.6 ± 2.0 | -18.0 ± 0.3 |
| C.CC/C=C1C=C/1C | 87.9 ± 0.3 | 23.4 ± 0.3 |
| C.CC/C=C1C=C\1C | 88.0 ± 0.4 | 23.5 ± 0.3 |

# C=C1COCCN1C

| product | barrier (kcal/mol) | reaction energy (kcal/mol) |
|---|---|---|
| C=C(C)N(C)CC=O | 70.1 ± 0.6 | 1.6 ± 0.6 |
| C=COC/C(C)=N/C | 73.7 ± 0.6 | 9.1 ± 0.6 |
| C=CN(C)C(=C)CO | 82.6 ± 0.6 | 10.2 ± 0.6 |
| C=C1[CH-]OCC[NH+]1C | 83.9 ± 0.6 | 63.6 ± 0.6 |
| C=C(C=O)N(C)CC | 92.9 ± 2.1 | -0.7 ± 0.6 |

# C=CC/C(CF)=N/O

| product | barrier (kcal/mol) | reaction energy (kcal/mol) |
|---|---|---|
| C=CCC(=C)N=O.F | 47.5 ± 0.6 | 23.8 ± 0.6 |
| C=C/C=C(\CF)NO | 64.9 ± 0.6 | 8.8 ± 0.6 |
| C[C@@H]1C[C@@]1(CF)N=O | 67.4 ± 0.6 | 16.6 ± 0.6 |
| ON1CCC/C1=C\F | 69.6 ± 2.1 | -1.0 ± 0.6 |
| C=CCC(CF)N=O | 81.8 ± 0.6 | 16.9 ± 0.6 |

# CC(O)(CN)CCC=O

| product | barrier (kcal/mol) | reaction energy (kcal/mol) |
|---|---|---|
| C[C@@]1(CN)CC[C@H](O)O1 | 37.5 ± 0.6 | -6.7 ± 0.6 |
| C/C(=C\N)CCC=O.O | 75.6 ± 0.6 | 13.7 ± 0.6 |
| CCC(C)(O)CNC=O | 77.5 ± 0.6 | -14.1 ± 0.6 |
| C[C@@]1(O)CC[C@@H](O)[C@@H]1N | 80.0 ± 0.6 | -8.0 ± 0.6 |
| CCC(C)(CN)OC=O | 82.6 ± 0.6 | -7.3 ± 0.6 |
| C.NCC(=O)CCC=O | 89.1 ± 0.6 | 8.6 ± 0.6 |
| CC(=O)CN.CCC=O | 89.2 ± 0.6 | 12.3 ± 0.6 |
| CC(=O)CCC=O.CN | 94.9 ± 0.6 | 13.1 ± 0.6 |

# C#C[C@@]1(N=C)CS[C@H]1Br

| product | barrier (kcal/mol) | reaction energy (kcal/mol) |
|---|---|---|
| C#N.C=C=C1CSC1Br | 42.9 ± 0.6 | 0.2 ± 0.6 |
| C#CC(=C)N=C.S=CBr | 61.6 ± 0.6 | 20.6 ± 0.6 |
| BrC1SCC2=CCN=C21 | 62.3 ± 2.1 | -55.6 ± 0.6 |
| C#CC(C)(N=C)C(=S)Br | 76.8 ± 2.1 | 0.6 ± 0.6 |

# C#CCCl.C#C[C@@H]1[C@@H]2ON12

| product | barrier (kcal/mol) | reaction energy (kcal/mol) |
|---|---|---|
| C=C(C=C=CCl)[C@@H]1[C@@H]2ON12 | 31.7 ± 0.7 | -44.8 ± 0.7 |

# C/C=C1/C#CSCO1

| product | barrier (kcal/mol) | reaction energy (kcal/mol) |
|---|---|---|
| C=O.CC=C=C=C=S | 18.9 ± 0.6 | -0.9 ± 0.6 |
| C=CC1=C=CSCO1 | 74.6 ± 0.7 | -15.4 ± 0.6 |

# O=C1CC=C=CC1

| product | barrier (kcal/mol) | reaction energy (kcal/mol) |
|---|---|---|
| O=C1CC=C2CC12 | 56.5 ± 2.0 | 8.4 ± 0.3 |
| C#CC=C.C=C=O | 58.3 ± 0.3 | 20.1 ± 0.3 |
| OC1=CC=C=CC1 | 68.3 ± 0.3 | 11.1 ± 0.3 |

# O=C=C1PCC1=O

| product | barrier (kcal/mol) | reaction energy (kcal/mol) |
|---|---|---|
| C=C=O.O=C=C=P | 49.0 ± 0.5 | 47.5 ± 0.5 |
| C=P.O=C=C=C=O | 56.7 ± 0.5 | 26.7 ± 0.5 |
| O=CC1=PCC1=O | 64.8 ± 0.5 | 4.5 ± 0.5 |
| O=C1C#COPC1 | 70.6 ± 0.5 | 47.7 ± 0.5 |
| O=C=CPC=C=O | 73.8 ± 0.6 | 6.2 ± 0.5 |
| O=C=C1P2CC12O | 76.4 ± 0.5 | 33.9 ± 0.5 |
| O=C=C1PC=C1O | 78.1 ± 0.6 | 17.2 ± 0.5 |